Calculated reaction energies (electronic energies, gas phase; relative to separate molecules; products apart, ions in contact; closed-shell steps only; machine-learned potential)

reaction, reaction energy (eV)
C[C@H]1S[C@@]1(N)F.NC1=C=NN=C1>>CC(Sc1[nH]ncc1N)C(=N)F,-4.89 ± 0.09
C[C@H]1S[C@@]1(N)F.NC1=C=NN=C1>>C[C@H]1S[C@]1(F)[NH2+]c1n[n-]cc1N,-2.55 ± 0.10
CCNC1C=CCC1>>C1=CCCC1.CC=N,0.53 ± 0.02
CCNC1C=CCC1>>CC[NH2+]C1[C-]=CCC1,2.93 ± 0.02
CCNC1C=CCC1>>CCN[C@]12CC[C@H]1C2,1.16 ± 0.02
CCNC1C=CCC1>>CCN1[C@H]2CCC[C@H]21,0.27 ± 0.02
CCNC1C=CCC1>>CC/C=C\C=N\CC,0.25 ± 0.02
CCNC1C=CCC1>>C.C=NC1C=CCC1,0.70 ± 0.02
CCNC1C=CCC1>>C=CC/C=C/NCC,0.61 ± 0.02
CCNC1C=CCC1>>C1C[C@H]2CCN[C@@H]2C1,-0.25 ± 0.02
CC#CC(Br)C[O-]>>CC1=[C-]C(Br)CO1,-0.30 ± 0.02
CC#CC(Br)C[O-]>>C=C=C=CCO.[Br-],-1.21 ± 0.03
CC#CC(Br)C[O-]>>C[C-]=C=C(Br)CO,0.21 ± 0.02